Calculated relative energies of isomers, kcal/mol (gas phase, electronic energies; best shapes found; from a machine-learned potential, ±0.5 kcal/mol)

| isomer | energy |
|---|---|
| CCP(C)C#N | 0.0 |
| CPCCC#N | 7.2 |
| CP1CCC1=N | 20.1 |
| CP1CC[C]N1 | 32.6 |

---

| isomer | energy |
|---|---|
| COP(=O)(OC)OCC(O)CF | 0.0 |
| COP1(O)(OC)OCC(CF)O1 | 14.7 |
| COP1(O)(OC)O[C@@H]1[C@H](O)CF | 48.8 |
| COP1(O)(OCC(O)CF)CO1 | 51.9 |

---

| isomer | energy |
|---|---|
| N=CC(=S)/C=C\N | 0.0 |
| N=CC(=S)/C=C/N | 5.4 |
| N=CC(S)=C=CN | 27.5 |
| NC#C/C(S)=C\N | 30.5 |
| NC=C=C([S-])C=[NH2+] | 39.6 |

---

| isomer | energy |
|---|---|
| C=CC([O-])(C=C)c1ccc(C)cc1 | 0.0 |
| C=CC(O)(C=C)c1[c-]cc(C)cc1 | 18.5 |
| C=[C-]C(O)(C=C)c1ccc(C)cc1 | 23.6 |
| C=CC1(c2ccc(C)cc2)[CH-]CO1 | 42.3 |

---

| isomer | energy |
|---|---|
| [C-]#[N+]C(CCC)CCO | 0.0 |
| CCC/C=N/C=C/CO | 0.7 |
| CCC/C=N\C=C/CO | 4.0 |
| CCC[C@@H]1N=C[C@H]1CO | 8.0 |

---

| isomer | energy |
|---|---|
| OCN1C=CCC1 | 0.0 |
| C1CN2COC1C2 | 0.2 |
| OC/N=C/C1CC1 | 14.5 |